Calculated reaction energies (gas phase, no zero-point energy; reactants and products apart; closed-shell steps only; machine-learned potential)

reaction, reaction energy (kJ/mol)
C=CC=C(C)C.F/C(Cl)=C(\S)Cl>>C=C[C@@H](C(C)C)[C@@](F)(Cl)C(=S)Cl,-114 ± 4
C=C=C=C(CC)N(C)OC>>C=C=C/C(CC)=N\C.C=O,-130 ± 3
C=C=C=C(CC)N(C)OC>>C=C.C=CC#CN(C)OC,117 ± 3
C#CC(C)(F)C#CSC>>C#CC(=C)C#CSC.F,29 ± 3
C#CC(C)(F)C#CSC>>C#CC(C)(F)C(C)=C=S,-77 ± 3
C#CC(C)(F)C#CSC>>CSC#CC1(C)C=C1F,82 ± 3
C#CC(C)(F)C#CSC>>C#CC(C)(F)/C=[C-]/[S+]=C,142 ± 3
NCC1=C(N)CCS1>>C=C1SCCC1=N.N,46 ± 2
NCC1=C(N)CCS1>>N=C1CCSC1CN,-2 ± 2
NCC1=C(N)CCS1>>NCC(=S)C1(N)CC1,100 ± 2
NCC1=C(N)CCS1>>N=C1CCS/C1=C/N.[H][H],90 ± 2
NCC1=C(N)CCS1>>NCC1=C(N)[CH-]C[SH+]1,224 ± 2
NCC1=C(N)CCS1>>C/C=C(/N)C(=S)CN,69 ± 2
NCC1=C(N)CCS1>>CCSC(=C=N)CN,109 ± 2
NCNC1=CN1.[SiH3]C1CC1>>NCN[C@@]1(C2CC2)N[C@@H]1[SiH3],-240 ± 3
NCNC1=CN1.[SiH3]C1CC1>>NCN[C]NC[SiH2]C1CC1,-249 ± 3
C#CC1=C(CN)C(=C)C1>>C#CC(=C)C(=C=C)CN,33 ± 3
C#CC1=C(CN)C(=C)C1>>C=C1CC(=C=CN)C1=C,-6 ± 3
C#CC1=C(CN)C(=C)C1>>C=C1CC2=C=CNCC12,59 ± 3
C#CC1=C(CN)C(=C)C1>>C#CC1=CC(C)=C1CN,130 ± 3
CCC1=CC=C=CO1>>C#C/C=C\C(=O)CC,-86 ± 1
CCC1=CC=C=CO1>>CCC12C=CC1=CO2,134 ± 1
CCC1=CC=C=CO1>>CCC1C=CC#CO1,156 ± 2
CCC/C=N/C(C)=N\C>>C=N/C(C)=N\CCCC,19 ± 3